Calculated reactions, lowest barriers found (gas phase, electronic energies; reactants and products apart; closed-shell steps only; machine-learned potential)

**NCOC(S)SCN**
→ NCOC=S.NCS: barrier 38.1 ± 0.6 kcal/mol   energy change 4.8 ± 0.6 kcal/mol
→ NCO.NCSC=S: barrier 39.0 ± 0.6 kcal/mol   energy change 3.3 ± 0.6 kcal/mol
→ C=N.NCSC(O)S: barrier 44.5 ± 0.6 kcal/mol   energy change 17.1 ± 0.6 kcal/mol
→ NCOC(CN)SS: barrier 65.8 ± 0.7 kcal/mol   energy change -8.7 ± 0.6 kcal/mol

---

**CC(F)/C(Cl)=C(/S)N=O**
→ C/C(F)=C(Cl)\C(S)=N/O: barrier 25.9 ± 0.6 kcal/mol   energy change -12.8 ± 0.6 kcal/mol
→ C/C(F)=C(Cl)/C(S)=N\O: barrier 29.4 ± 0.7 kcal/mol   energy change -11.4 ± 0.6 kcal/mol
→ C[C@H](F)[C@]1(Cl)ON=C1S: barrier 29.5 ± 0.7 kcal/mol   energy change -4.3 ± 0.6 kcal/mol
→ CC(F)/C(Cl)=C(/[S-])[NH+]=O: barrier 30.9 ± 0.6 kcal/mol   energy change 18.1 ± 2.1 kcal/mol
→ C=C/C(Cl)=C(/S)N=O.F: barrier 62.5 ± 0.6 kcal/mol   energy change 6.5 ± 0.6 kcal/mol
→ CO/N=C(S)\C(Cl)=C\F: barrier 62.8 ± 0.6 kcal/mol   energy change 2.0 ± 0.6 kcal/mol

---

**CC#CNO.O=C1[C@H]2S[C@@]12Cl**
→ CC(=C=NO)[C@@]1(O)[C@H]2S[C@]21Cl: barrier 10.6 ± 0.8 kcal/mol   energy change -37.4 ± 0.8 kcal/mol
→ CC#CNO[C@@]1(O)[C@H]2S[C@]21Cl: barrier 26.9 ± 0.8 kcal/mol   energy change -16.7 ± 0.8 kcal/mol
→ CC#CN(O)C(=O)C1(Cl)CS1: barrier 27.9 ± 0.8 kcal/mol   energy change -65.3 ± 0.8 kcal/mol
→ CC(=C=N)O[C@]1(O)[C@H]2S[C@]21Cl: barrier 28.2 ± 0.9 kcal/mol   energy change -58.3 ± 0.8 kcal/mol
→ CC(=C=NO)O[C@@H]1[C@H]2S[C@@]12Cl: barrier 35.7 ± 0.8 kcal/mol   energy change -26.6 ± 0.8 kcal/mol

---

**C[C@]1(N=O)C[C@@H](O)O1**
→ CC(O)(CC=O)N=O: barrier 43.6 ± 0.6 kcal/mol   energy change -11.5 ± 0.6 kcal/mol
→ C=CO.CC(=O)N=O: barrier 52.5 ± 0.6 kcal/mol   energy change 15.4 ± 2.1 kcal/mol
→ C=C(C)N=O.O=CO: barrier 55.0 ± 0.6 kcal/mol   energy change -5.9 ± 0.6 kcal/mol
→ CC(C)(N=O)OC=O: barrier 81.9 ± 0.6 kcal/mol   energy change -19.4 ± 0.6 kcal/mol

---

**CON(C(=O)O)c1ccco1**
→ CO/N=C1/CC=CO1.O=C=O: barrier 32.0 ± 0.8 kcal/mol   energy change -4.6 ± 0.8 kcal/mol
→ COC1C=CO/C1=N/C(=O)O: barrier 35.5 ± 2.1 kcal/mol   energy change -25.8 ± 0.8 kcal/mol
→ COC1C=CO/C1=N\C(=O)O: barrier 35.6 ± 2.1 kcal/mol   energy change -25.1 ± 0.8 kcal/mol
→ C=O.OC(O)=Nc1ccco1: barrier 44.7 ± 0.8 kcal/mol   energy change -17.3 ± 0.8 kcal/mol

---

**CCCC(N)=S.N=C1CNO1**
→ CCCC(N)([S-])[NH+]1CC(=N)O1: barrier 13.0 ± 0.8 kcal/mol   energy change 11.1 ± 0.8 kcal/mol
→ CCCC([NH3+])([S-])N1CC(=N)O1: barrier 64.5 ± 0.8 kcal/mol   energy change 11.5 ± 0.8 kcal/mol

---

**O=C(O)N(OC(F)(F)F)c1cccs1**
→ O=C(O)/N=C1/SC=CC1OC(F)(F)F: barrier 28.7 ± 1.1 kcal/mol   energy change -23.2 ± 1.0 kcal/mol
→ FC(F)(F)O/N=C1/CC=CS1.O=C=O: barrier 33.7 ± 1.0 kcal/mol   energy change -6.5 ± 1.0 kcal/mol
→ FC(F)(F)ONc1cccs1.O=C=O: barrier 41.4 ± 1.0 kcal/mol   energy change -7.1 ± 1.0 kcal/mol

---

**C=CC(=O)C(O)CCC**
→ CC=C=O.CCCC=O: barrier 58.6 ± 0.4 kcal/mol   energy change 20.3 ± 0.4 kcal/mol
→ C=C/C(O)=C/O.C=CC: barrier 58.9 ± 0.4 kcal/mol   energy change 32.5 ± 0.4 kcal/mol
→ C/C=C(/O)C(=O)CCC: barrier 59.6 ± 0.4 kcal/mol   energy change -4.7 ± 0.4 kcal/mol
→ C[C@H]1C[C@H](O)C(=O)[C@@H]1C: barrier 68.5 ± 2.0 kcal/mol   energy change -16.6 ± 0.4 kcal/mol
→ CCC[C@H]1O[C@H](C)C1=O: barrier 74.1 ± 0.4 kcal/mol   energy change 8.4 ± 0.4 kcal/mol
→ C=C=C(O)C(O)CCC: barrier 77.8 ± 0.4 kcal/mol   energy change 27.0 ± 0.4 kcal/mol
→ C=CC(=O)C=O.CCC: barrier 94.9 ± 0.4 kcal/mol   energy change 20.5 ± 0.4 kcal/mol
→ C=CC=O.CCCC=O: barrier 102.8 ± 0.4 kcal/mol   energy change 19.7 ± 0.4 kcal/mol